Loss of hydrogen sulfide: 6 computed examples (electronic energies, gas phase; products apart; closed-shell steps only; ±0.6 kcal/mol)

(barrier, reaction energy; kcal/mol)
O=C1NC(O)(S)ON1CO | O=c1[nH]c(=O)n(CO)o1.S | 30.6 | -10.4
CCC(S)(S)/C(O)=N/O | CCC(=S)/C(O)=N/O.S | 47.0 | +14.7
CO[C@H](S)[C@@](O)(F)[C@@H](C)P | CO[C@H](C(=O)F)[C@@H](C)P.S | 64.8 | +5.3
C[C@H]1CC(=N)[C@]1([SiH3])S | CC1=C([SiH3])C(=N)C1.S | 67.5 | +20.4
CO[C@H](O)[C@@H](C)CS | C=C(C)C(O)OC.S | 75.2 | +20.8
CC(Cl)CS | C=C(C)Cl.S | 77.9 | +20.6